Isomers, calculated energies in kcal/mol (gas phase, no zero-point energy; best shapes found; ±0.6 kcal/mol)

O=C1CCCNC1=S < NC1CC=C(O)C1=S < NC1CCC(=O)C1=S < CCC(=O)C(=S)C=N < C=CC(N)C(=S)C=O < O[C@@]12CC[C@@H](N1)C2=S < N=CCCC(O)=C=S < N=CCCC([O-])=C=[SH+]
0, 7, 11, 23, 32, 33, 41, 66

C=C(N)C(C(=C)O)C(=O)CC < C=C(N)[C@@H](C(C)=O)[C@H]1O[C@@H]1C < C=C(O)[C@H](C(C)=N)[C@H]1O[C@@H]1C < C=C(N)[C@@H](C(=C)O)[C@H]1O[C@@H]1C < C[C@H]1O[C@@H]1[C@H]1C(=N)C[C@@]1(C)O < C=C([O-])[C@H](C(C)=[NH2+])[C@H]1O[C@@H]1C
0, 14, 23, 25, 26, 49